Calculated reactions (gas phase, no zero-point energy; relative to separate molecules; closed-shell steps only)

**C[C@@H]1C[C@@](F)(C=S)OC1=O**

| product | barrier (kcal/mol) | kind |
|---|---|---|
| CC(CC(=O)C=S)C(=O)F | 46.7 ± 0.7 |  |
| CC1CC(F)=CSOC1=O | 51.2 ± 0.7 | [3,3] sigmatropic shift |
| CC1C=C(C=S)OC1=O.F | 58.6 ± 0.7 | loss of hydrogen fluoride |
| CC1CC(=C=S)OC1=O.F | 65.2 ± 0.7 | loss of hydrogen fluoride |
| CC(CC(=O)F)C(=O)C=S | 73.7 ± 0.7 |  |
| CC(CC(F)=C=S)C(=O)O | 83.1 ± 0.8 |  |
| CC1=C(O)OC(F)(C=S)C1 | 84.1 ± 0.7 | [1,3] hydrogen shift |

**O=c1[nH]ooc1=O**

| product | barrier (kcal/mol) | kind |
|---|---|---|
| O=C=O.O=C=[NH+][O-] | 2.6 ± 0.6 | retro-[3+2] cycloaddition |

**O=C=C1CC=CC(O)O1**

| product | barrier (kcal/mol) | kind |
|---|---|---|
| O=C1CC(/C=C/O)C1=O | 30.4 ± 0.4 | [3,3] sigmatropic shift |
| O=C1CC(/C=C\O)C1=O | 34.2 ± 0.4 | [3,3] sigmatropic shift |
| O=C/C=C\CC(=O)C=O | 39.7 ± 0.4 |  |
| O=C=C(O)C/C=C\C=O | 49.9 ± 0.4 |  |
| O=C=C1CC[C@@H]2O[C@@H]2O1 | 73.1 ± 0.4 |  |
| O=C=C=C/C=C\C(O)O | 81.8 ± 0.4 |  |

**CC1=CC(=O)CC1Cl**

| product | barrier (kcal/mol) | kind |
|---|---|---|
| CC1=CC(=O)C=C1.Cl | 56.0 ± 0.6 | loss of hydrogen chloride |
| CC1=CC(O)=CC1Cl | 75.4 ± 0.6 | [1,3] hydrogen shift |
| CC1=C=C(O)CC1Cl | 78.3 ± 0.6 | [1,3] hydrogen shift |
| C=C(C)C(Cl)C=C=O | 85.7 ± 0.6 |  |
| CC1=C(Cl)CC(O)=C1 | 96.4 ± 0.6 | [1,5] hydrogen shift |
| C/C(Cl)=C(/C)C=C=O | 100.6 ± 0.6 |  |

**C=C1C[C@@H]2[C@H]1C[C@@]2(C)C(=C)C**

| product | barrier (kcal/mol) | kind |
|---|---|---|
| C#CC[C@@H]1CC[C@@]1(C)C(=C)C | 106.7 ± 0.5 |  |

**C[C@@](F)(CO[SiH3])[C@H](F)CNS**

| product | barrier (kcal/mol) | kind |
|---|---|---|
| C=C(CO[SiH3])C(F)CNS.F | 62.1 ± 0.8 | loss of hydrogen fluoride |
| CC(F)(/C=C\NS)CO[SiH3].F | 68.6 ± 0.8 | loss of hydrogen fluoride |
| C=C(F)C(C)(F)CO[SiH3].NS | 77.7 ± 0.8 |  |
| CC(C)(F)C(F)CNS.O=[SiH2] | 92.3 ± 0.8 |  |

**C1=NCNNC1.CN/N=C\CF**

| product | barrier (kcal/mol) | kind |
|---|---|---|
| CNN[C@@H](CF)[C@H]1CNNC=N1 | 40.3 ± 0.9 | addition |

**C[BH2-]O[P+](O)(O)OCCOC**

| product | barrier (kcal/mol) | kind |
|---|---|---|
| C[BH2-]OP(=O)(O)[OH+]CCOC | 42.8 ± 0.8 |  |
| C[BH2-][O+](C)P1(O)(O)OCCO1 | 75.7 ± 0.8 |  |
| C[BH2-][OH+]P1(O)(O)OC1COC | 83.5 ± 0.8 |  |
| C[BH2-][O+]1CCOP1(O)(O)OC | 88.0 ± 0.8 |  |

**COC1=C(C)C(C)NC=N1**

| product | barrier (kcal/mol) | kind |
|---|---|---|
| COC1=NC=N[C@@H](C)[C@H]1C | 46.5 ± 0.7 | [1,5] hydrogen shift |
| COC1=NCNC(C)=C1C | 52.3 ± 0.7 | [1,5] hydrogen shift |
| C=CC(C)/C(=N\C=N)OC | 66.6 ± 0.8 |  |
| COC1=NCN2[C@@H](C)[C@@]12C | 71.5 ± 0.7 |  |
| COC1=NCN[C@@H]2C[C@]12C | 71.6 ± 0.8 |  |
| CC1NC=NC(=O)C1(C)C | 78.4 ± 0.7 | [1,3] shift of a group |
| C=O.CC1=C=NCNC1C | 93.8 ± 0.7 | loss of formaldehyde |

**C=NOC1(OC)CCOC1**

| product | barrier (kcal/mol) | kind |
|---|---|---|
| CN=O.COC1=CCOC1 | 59.7 ± 0.7 |  |
| C=NOC1=CCOC1.CO | 71.9 ± 0.7 | loss of methanol |
| C=NOC1=COCC1.CO | 74.8 ± 0.7 | loss of methanol |
| C=CC(CO)(OC)ON=C | 85.5 ± 0.7 |  |
| CCN=O.O=C1CCOC1 | 91.2 ± 0.7 |  |

**C1=COPC=C1.CB1C/C1=C/Br**

| product | barrier (kcal/mol) | kind |
|---|---|---|
| CB1C[C@]12[C@@H]1C=C[C@@H](PO1)[C@@H]2Br | 17.7 ± 0.9 | [4+2] cycloaddition |
| CB1C[C@@H]1[C@H](Br)[C@@H]1C=COP=C1 | 21.5 ± 0.8 | addition |
| CB1C[C@@]12[C@@H]1C=C[C@@H](PO1)[C@H]2Br | 23.6 ± 0.8 | [4+2] cycloaddition |
| CB1C=C1[C@@H](Br)[C@@H]1C=CPOC1 | 26.4 ± 0.9 | addition |
| CB1C=C1[C@@H](Br)[C@H]1CC=CPO1 | 27.9 ± 0.9 | addition |

**C=C(Br)OC(=C)CC**

| product | barrier (kcal/mol) | kind |
|---|---|---|
| C#CCC.CC(=O)Br | 49.3 ± 0.6 |  |
| C=C=CC.CC(=O)Br | 52.0 ± 0.6 |  |
| Br.C#COC(=C)CC | 59.2 ± 0.6 | loss of hydrogen bromide |
| C#CBr.CCC(C)=O | 66.1 ± 0.6 |  |
| C/C=C1/CCC(Br)O1 | 67.1 ± 2.1 |  |